Easiest reactions found, calculated (electronic energies, gas phase; reactants and products apart; from a machine-learned potential, ±4 kJ/mol)

reaction, barrier, reaction energy (kJ/mol)
CC(=O)/C=C\c1ccc(Cl)cc1>>CC1=CC=C2C=CC(Cl)=CC2O1,127,83
CC(=O)/C=C\c1ccc(Cl)cc1>>C=C(O)/C=C\c1ccc(Cl)cc1,282,39
CC(=O)/C=C\c1ccc(Cl)cc1>>C/C(O)=C/C1C2=C1C=C(Cl)C=C2,306,237
C=C(O)NCN.CC(=S)n1ncnn1>>C[C@@]1(n2ncnn2)C[C@@](O)(NCN)S1,8,-111
C=C(O)NCN.CC(=S)n1ncnn1>>C.C=C(O)N(CN)C(=S)n1ncnn1,338,-11
C#[N+][O-].CO/C=C/C(C)=O>>CO[C@@H]1ON=C[C@H]1C(C)=O,52,-183
C#[N+][O-].CO/C=C/C(C)=O>>COC1C=C(C)OC=NO1,101,-84
C#[N+][O-].CO/C=C/C(C)=O>>CO/C=C/C1(C)OC=NO1,109,-126
C#[N+][O-].CO/C=C/C(C)=O>>C/C(O)=C/C=O.[C-]#[N+]OC,278,20